Calculated barriers (electronic energies, gas phase; closed-shell steps only; machine-learned potential)

CC[Si@@H:1]([C:2](C)=C(C)C)[C@H:3](C)[Br:4]>>CC[Si@@H:1]([C@@H:3](C)[C:2](C)=C(C)C)[Br:4]
broken Si1–C2, C3–Br4; formed Si1–Br4, C2–C3
barrier 46 ± 1 kcal/mol

CC[Si@@H:1](C(C)=C(C)[CH3:2])[C@H:3](C)Br>>CC/[SiH:1]=C(\C)C(C)=[CH2:2].C[CH2:3]Br
broken Si1–C3, C2–H4; formed C3–H4
barrier 84 ± 1 kcal/mol

CC(C)=C(C)[Si@@H:3]([C@H](C)Br)[CH2:2][CH3:1]>>CC(C)=C(C)[Si:3](C(C)Br)([CH3:1])[CH3:2]
broken C1–C2, Si3–H4; formed C1–Si3, C2–H4
barrier 112 ± 2 kcal/mol


C/C(=C/C=[NH:1])[CH2:2]N>>CC(/C=C\[NH2:1])=[CH:2]/N
broken C2–H3; formed N1–H3
barrier 45 ± 1 kcal/mol

C/C(=C/[CH:1]=[NH:2])C[NH2:3]>>CC1=C[CH:1]([NH2:2])[NH:3]C1
broken N3–H4; formed C1–N3, N2–H4
barrier 46 ± 1 kcal/mol

C/[C:1](=C/C=[NH:2])CN>>C[C:1]1(CN)C=C[NH:2]1
formed C1–N2
barrier 47 ± 1 kcal/mol

C/[C:1](C[NH2:3])=[CH:2]/C=N>>C[C:1]1([CH2:2]C=N)C[NH:3]1
broken N3–H4; formed C1–N3, C2–H4
barrier 72 ± 1 kcal/mol

NC/C(=C\C=[NH:2])[CH3:1]>>NCC(/C=C/[NH2:2])=[CH2:1]
broken C1–H3; formed N2–H3
barrier 93 ± 1 kcal/mol


OC[SiH]1CC=C/[C:3]1=[CH:2]/[CH3:1]>>OC[SiH]1CC=C[C:3]12[CH2:1][CH2:2]2
broken C1–H4; formed C1–C3, C2–H4
barrier 69 ± 2 kcal/mol